Easiest reactions found, calculated (gas phase, electronic energies; relative to separate molecules; products in contact)

# SCBr.c1cc[nH]c1

| product | reaction energy (kcal/mol) | barrier (kcal/mol) |
|---|---|---|
| C1=CC[NH+]=C1.C=S.[Br-] | 18.3 ± 0.6 | 26.0 ± 0.6 |
| S[C@@H](Br)[C@@H]1C=CCN1 | 2.2 ± 0.6 | 57.7 ± 0.6 |

* * *

# CC#CONN1CC1

| product | reaction energy (kcal/mol) | barrier (kcal/mol) |
|---|---|---|
| CC#C[O-].N=[N+]1CC1 | 10.0 ± 2.1 | 18.1 ± 2.1 |

* * *

# C=CN(C)C.OCCS

| product | reaction energy (kcal/mol) | barrier (kcal/mol) |
|---|---|---|
| CC(OCCS)N(C)C | -16.6 ± 0.6 | 34.5 ± 0.6 |
| CN(C)CCOCCS | -7.3 ± 0.6 | 64.9 ± 0.6 |